Isomers by computed energy, kcal/mol (gas phase, no zero-point energy; best shapes found; machine-learned potential)

CC1CCC(=O)SN1C < CCC1(C)C(=O)SN1C < CC1=C(O)CCSN1C < CN(S)C1(C)CCC1=O < CN1S[C@@]2(O)CC[C@@]12C < C=C1CCC1(O)SNC < CN([S-])C1(C)CCC1=[OH+]
0.0, 9.4 ± 0.6, 12.6 ± 0.6, 23.9 ± 0.6, 32.0 ± 0.6, 33.4 ± 0.6, 66.1 ± 2.1

CC(=O)CC[SiH2]O < C[C@@H]1C[C@@H](O)[SiH2]O1 < CC(=O)CC(O)[SiH3] < C/C(O)=C/C(O)[SiH3] < C=C(O)CC(O)[SiH3]
0.0, 16.3 ± 0.5, 45.3 ± 0.5, 55.2 ± 0.5, 58.3 ± 0.5

CN1C(=O)O[C@@H](O)[C@H]1N < CN(C(=O)O)C(N)C=O < CN(C(=O)O)/C(N)=C\O < CN1C(N)=COC1(O)O < CN1C(C=O)NC1(O)O
0.0, 7.4 ± 0.6, 12.1 ± 0.6, 29.5 ± 0.6, 39.2 ± 0.6

C=C(Cl)C(Cl)(Cl)CC=O < O=CCC1(Cl)CC1(Cl)Cl < O/C=C/C1(Cl)CC1(Cl)Cl
0.0, 8.5 ± 0.6, 15.3 ± 0.6

CC1C=C2CSN=C2C1 < C=C1C=C(C)C/C1=N\S < CC1C/C(=N\S)C2=C1C2 < C[C@@H]1CC(N=S)=C2C[C@H]21
0.0, 11.6 ± 2.1, 75.3 ± 2.1, 76.4 ± 2.1

CN(C)CN(C)CC=O < CN(C)CN(C)/C=C/O < CN(C)C[NH+]1CC([O-])C1 < CN(C)C[NH+](C)C[C-]=O
0.0, 8.7 ± 0.6, 49.8 ± 0.6, 57.7 ± 0.7

C=C/C(=N/C)OC(=O)Cl < C/N=C1/CC1OC(=O)Cl < CN(OC(=O)Cl)C1=CC1
0.0, 28.3 ± 0.6, 76.0 ± 0.6

C=CC1=NC=CC(C)(N)S1 < C=C1C(=S)NC1/C=C(/C)N < C=C=C1NC=CC(C)(N)S1 < C=C=C=N/C=C\C(C)(N)S
0.0, 11.9 ± 0.7, 23.0 ± 0.7, 49.6 ± 0.7

CC(=O)CC(O)ON=O < CC(=O)CC(O)[N+](=O)[O-] < CC(O)(CC=O)[N+](=O)[O-] < CC(=O)C/C(O)=[N+](/[O-])O
0.0, 2.1 ± 0.6, 5.8 ± 0.6, 13.0 ± 0.6

O=C(CC(O)[SiH3])C[N+](=O)[O-] < O=NOCC(=O)CC(O)[SiH3] < O=C(/C=[N+](/[O-])O)CC(O)[SiH3] < C=[N+]([O-])OC(=O)CC(O)[SiH3] < O=C(/C=[N+](\[O-])O)CC(O)[SiH3]
0.0, 0.5 ± 0.7, 3.7 ± 0.7, 8.6 ± 0.7, 9.2 ± 0.7